Easiest reactions found, calculated (gas phase, electronic energies; products apart; machine-learned potential, ±0.5 kcal/mol)

CO[C@@H](O)[C@@H](C)S
* CC(S)C=O.CO, ΔE 16.9 kcal/mol, activation energy 47.1 kcal/mol